Calculated relative energies of isomers, kJ/mol (gas phase, electronic energies; best shapes found; machine-learned potential, ±3 kJ/mol)

CC(C#N)CO[Si](C)(C)C < C[Si]1(C)CC(=N)C(CO)C1 < C[Si](C)(C)CC(C#N)CO < C[Si](C)(C)CC1COC1=N
0, 108, 110, 164

N#CCC1CCOC1=N < N#C[C@@H]1CC(=N)[C@@H](O)C1 < N#CCC(C#N)CCO < N#CC(C=C=N)CCO ≈ N#CCC(=C=N)CCO < N#CCC1[C]NOCC1
0, 21, 29, 140, 140, 315

COC(C)(C=N)C(C)=O < CN/C=C(/OC)C(C)=O < COC(C)(C)C(=O)C=N < CO/C(C)=C(\C=N)OC < CO/C(=C/N)C1(C)CO1 < C/[NH+]=C\C([O-])=C(\C)OC < C=C([OH+]C)/C(=C\[NH-])OC
0, 2, 12, 88, 102, 127, 390

S=C1CCC=C(Cl)C1 < SC1=CC(Cl)=CCC1 < C=CC1(Cl)CC(=C)S1
0, 4, 99

C=NC(C)(C)CCBr < CN1C(Br)CC1(C)C < [CH2-][NH+]1C(Br)CC1(C)C
0, 11, 271

C=CC[C@H](F)[C@@H](C)O[SiH3] < C[C@H]1OCC[C@@H]([SiH3])[C@@H]1F < C[C@@H]1O[C@H](C)[C@@H](F)[C@@H]1[SiH3] < C=C[C@@H]([SiH3])[C@H](F)[C@@H](C)O < C[C@@H](O)[C@@H](F)[C@@H]1[SiH2][C@@H]1C
0, 42, 46, 96, 131

C#CCC(=C=S)C(N)=O < NC(=O)C#CSC1=CC1 < N=C(O)C#CSC1=CC1 < NC(=O)/C=[C-]/[S+]=C1C=C1
0, 158, 205, 292

CC/C(=C/NC)CN < CCC1(CNC)CN1 < CCC([C]NC)CN
0, 53, 132

PN1CS[C@@H]2CC[C@@H]21 < C=CC1CSCN1P < PN(CS)C1C=CC1 < C1CC2N3CSC1[PH2]23
0, 3, 106, 137

FC[C@@H]1CCO[C@H]1S < FCCCCOC=S < OCCC(C=S)CF
0, 17, 48